Easiest reactions found, calculated (gas phase, no zero-point energy; products apart; closed-shell steps only; from a machine-learned potential, ±0.02 eV)

reaction, barrier, reaction energy (eV)
CSCCCC(C)F>>C=CCCCSC.F,2.65,0.77
CSCCCC(C)F>>C/C=C/CCSC.F,2.66,0.67
CSCCCC(C)F>>C=CCC(C)F.CS,3.09,1.02
CSCCCC(C)F>>CS[C@@H](C)C[C@H](C)F,4.10,0.01
C=NC(=S)C1CN1>>C1N=C(C2CN2)S1,0.95,-0.03
C=NC(=S)C1CN1>>C1=NC1.CN=C=S,2.29,0.78
C=NC(=S)C1CN1>>C/N=C1/SC12CN2,2.46,0.85
C=NC(=S)C1CN1>>C=NCC(=S)N=C,3.15,-0.22
C=NC(=S)C1CN1>>S=C1NCN2CC12,3.86,-0.96